[1,3] hydrogen shift, calculated reaction energy and barrier (gas phase, electronic energies; closed-shell steps only)

(reaction energy, barrier; kcal/mol)
COCOC(CNO)C(C)=O | C=C(O)C(CNO)OCOC | 15.6 ± 0.8 | 75.8 ± 0.8
CN(N=S)C(=S)CF | CN(N=S)/C(S)=C\F | 4.8 ± 0.6 | 57.8 ± 0.6
CC(=O)CC#CC(C)C | C/C(O)=C/C#CC(C)C | 2.1 ± 0.4 | 68.3 ± 0.4
COCC(=O)CCCO | COC/C(O)=C/CCO | 9.7 ± 0.4 | 75.8 ± 0.4
C/C(=N/Cl)P(C)C | C=C(NCl)P(C)C | 10.1 ± 0.5 | 62.7 ± 0.5
[BH3-]C1CCC1=[N+](C)C | B[C@@H]1CC[C@H]1N(C)C | -7.8 ± 0.6 | 5.7 ± 0.6
C=CCC(C)(F)C(=C)S | C=CCC(C)(F)C(C)=S | -5.0 ± 0.6 | 55.3 ± 0.6
CC1=NCC(=C=O)N1C | Cc1ncc(C=O)n1C | -36.6 ± 0.6 | 63.5 ± 0.7
C=CC(=C=CC)C(C)=C=N | C=C/C=C(\C=C)C(C)=C=N | -13.3 ± 0.7 | 68.1 ± 0.7
COCOC1(S)C=CCN1 | COCOC1([S-])C=CC[NH2+]1 | 8.5 ± 0.7 | 24.1 ± 0.7